Calculated reactions, lowest barriers found (gas phase, no zero-point energy; reactants and products apart; closed-shell steps only; machine-learned potential)

product, barrier, reaction energy (kJ/mol)

CC1(C)C=NN=C1
CC1=CN=NC1C	173 ± 2	0 ± 2  ([1,5] shift of a group)
CC1(C)[C]NN=C1	310 ± 2	112 ± 2  ([1,2] hydrogen shift)
C[C@]12CN=N[C@H]1C2	324 ± 2	56 ± 2
[C-]#[N+]/N=C\C(C)C	343 ± 2	111 ± 2

CC(C)COCOc1ccccc1
CC1(C)COCO[C@H]2C=CC=C[C@@H]21	522 ± 3	79 ± 2

C=NN(C#CN)N=N
C=NN=C=CN.N#N	33 ± 2	-291 ± 2  (loss of nitrogen)
C/N=N/C#CN.N#N	60 ± 2	-250 ± 2  (loss of nitrogen)
C#N.N=NN=C=CN	158 ± 3	-73 ± 2  (loss of hydrogen cyanide)
C#N.NC#C/N=N/N	178 ± 3	-63 ± 3  (loss of hydrogen cyanide)

CC#CCOCC(=O)OC
C=C=CC.COC(=O)C=O	197 ± 2	45 ± 2
C=C=C(C)C(=O)OC.C=O	299 ± 9	30 ± 2  (loss of formaldehyde)
COC1(O)COC=C=C1C	299 ± 2	119 ± 2
COC1COC=C=C(C)O1	306 ± 2	105 ± 2
C=C=C=C.COC(=O)CO	311 ± 2	95 ± 2
CC#CCO/C=C(/O)OC	318 ± 2	135 ± 2  ([1,3] hydrogen shift)

CCOC.CO
CCO.COC	319 ± 1	0 ± 1
CCOCC.O	411 ± 8	-73 ± 1
C.COCOC	411 ± 1	-4 ± 1
C.CCOCO	413 ± 9	-59 ± 1
CCO.CCO	416 ± 1	-51 ± 1
CCCOC.O	419 ± 8	-60 ± 1
COCCOC.[H][H]	478 ± 1	93 ± 1

O=c1[nH]c(F)no1
Oc1nc(F)no1	234 ± 2	19 ± 2  ([1,3] hydrogen shift)
O=C=NC(F)N=O	345 ± 2	140 ± 2
O=C=N/C(F)=N\O	359 ± 2	60 ± 2
O=C/N=C(/F)N=O	377 ± 2	220 ± 2

C[C@]1(C(=O)Br)N[C@@H]2O[C@@H]21
C[C@]1(C(=O)Br)N=C[C@@H]1O	247 ± 3	-62 ± 3

C=C(C)[C@H](CC=N)[C@@H](C)N
C=C1CNCC[C@@H]1[C@@H](C)N	262 ± 3	-21 ± 3
CC(C)=C(CC=N)C(C)N	271 ± 3	-1 ± 3
C.C=C(C)C(C=N)CC=N	359 ± 9	69 ± 3  (loss of methane)
C[C@@H](N)[C@H]1CC=NC[C@H]1C	396 ± 3	-56 ± 3
C.C#C[C@H](CC=N)[C@@H](C)N	520 ± 3	144 ± 3  (loss of methane)